Calculated barriers (gas phase, electronic energies; relative to separate molecules; closed-shell steps only)

reaction, barrier (kcal/mol)
CC=C=C(C)SNF>>CC1=C(C(C)F)S1=N  32.5 ± 0.6
CC=C=C(C)SNF>>C/C=C(\NF)C(C)=S  45.9 ± 0.6
CC1=C=C(C)[C@@H]2C[C@@H]2S1>>CC#C/C(C)=C/CC=S  26.6 ± 0.7
CC1=C=C(C)[C@@H]2C[C@@H]2S1>>C=CC1C(C)=C1C(C)=S  50.2 ± 0.8
CC1=C=C(C)[C@@H]2C[C@@H]2S1>>C1=CC1.CC#CC(C)=S  58.5 ± 0.7
CCC[C@@](O)(P)[C@@H](C)NO>>CCC[C@@](O)(P)[C@@H](C)[NH2+][O-]  50.2 ± 0.7
CCC[C@@](O)(P)[C@@H](C)NO>>CCCC(=O)P.CCNO  96.8 ± 0.7
CC(=O)N(O)C1(C)CCOC1>>C=CC(C)(CO)N(O)C(C)=O  84.0 ± 0.8
CC(=O)N(O)C1(C)CCOC1>>CC(=O)[NH+]([O-])C1(C)CCOC1  86.1 ± 0.8
CC(=O)N(O)C1(C)CCOC1>>CC(=O)N(O)C(C)(C)CC=O  90.1 ± 2.1
C=NC1=C(C)C(=O)C1=O>>C=NC(=C=O)C(C)=C=O  34.7 ± 0.6
C=NC1=C(C)C(=O)C1=O>>CC12CN=C1C(=O)C2=O  64.3 ± 0.6
C=NC1=C(C)C(=O)C1=O>>C=CC(=C=O)N=C.[C-]#[O+]  71.8 ± 2.1
C1=C[C@H]2C[C@@H]1S2.C[Si@@H]1C[C@H]1O>>C[Si@@H]1C[C@H]1O[C@@H]1C[C@@H]2C[C@H]1S2  44.1 ± 0.8
C1=C[C@H]2C[C@@H]1S2.C[Si@@H]1C[C@H]1O>>C[Si@@H]1C[C@H]1O[C@H]1C[C@@H]2C[C@H]1S2  46.7 ± 0.8